Addition: 6 computed examples (gas phase, no zero-point energy; relative to separate molecules; closed-shell steps only; from a machine-learned potential)

barrier, reaction energy in eV
- C#C/C(F)=C\C.CCBS → CCBSC=C=C(F)CC: 1.83 ± 0.09, -0.82 ± 0.03
- C=C(C)CCF.OCC1=NCC1 → C/C(=C\CF)CN1CCC1CO: 1.64 ± 0.04, -0.50 ± 0.04
- CC1(SS)CO1.O=CCC#CO → C[C@]1(SS[C@@H](O)CC#CO)CO1: 1.45 ± 0.04, -0.79 ± 0.04
- C/N=C/OP.COC(F)C=N → C=N[C@H](NC[C@@H](F)OC)OP: 1.71 ± 0.03, -0.57 ± 0.03
- C=NC(C)CC.CSC(C)=O → C=N[C@H](CC)C[C@](C)(O)SC: 3.95 ± 0.03, -0.15 ± 0.03
- C=NF.N#C/N=C\Cl → N=C=NC(Cl)/C=N/F: 2.67 ± 0.03, -0.72 ± 0.02